Computed reactions, easiest found (electronic energies, gas phase; reactants and products apart; closed-shell steps only)

Start: C=C1CCC(F)(C(=C)O)S1

| product | barrier (kcal/mol) | reaction energy (kcal/mol) | kind |
|---|---|---|---|
| C=C1CCC(C(=C)[O-])=[S+]1.F | 35 ± 1 | +44 ± 1 | loss of hydrogen fluoride |
| C=C1CCC(F)(C(C)=O)S1 | 60 ± 1 | -11 ± 1 | [1,3] hydrogen shift |
| [O-]C1=C(F)CCC(=[SH+])CC1 | 73 ± 1 | +43 ± 2 |  |
| C=C(O)/C(F)=C/CC(C)=S | 75 ± 2 | +15 ± 1 |  |
| O[C@@]12CC(=S)CC[C@]1(F)C2 | 75 ± 1 | +11 ± 1 |  |

Start: OC1(CCl)C=C1.[OH+]=C1[BH-]2CC21

| product | barrier (kcal/mol) | reaction energy (kcal/mol) | kind |
|---|---|---|---|
| O=C1BC[C@@H]1[C@@H]1C[C@]1(O)CCl | 22 ± 1 | -42 ± 1 |  |
| OC1(CCl)C=C1.[O+]#C[BH-]1CC1 | 38 ± 1 | -17 ± 1 |  |
| O[C@@H]1BC[C@H]1OC1(CCl)C=C1 | 49 ± 1 | -4 ± 1 |  |

Start: CC[C@@](CF)(NC)[C@H](C)N

| product | barrier (kcal/mol) | reaction energy (kcal/mol) | kind |
|---|---|---|---|
| CC[C@@]([CH-]F)([NH2+]C)[C@H](C)N | 76 ± 1 | +65 ± 1 | [1,3] hydrogen shift |
| C.CCC(C=N)(CF)NC | 90 ± 2 | +16 ± 1 | loss of methane |
| C/C=C(\CF)NC.CCN | 109 ± 1 | +19 ± 1 |  |